Computed reactions and their energies (electronic energies, gas phase; machine-learned potential, ±0.03 eV)

product, reaction energy (eV)

Reactions of C=C1O[C@@H](C)C2=N[C@@H](C)N12
C=C1N=C(/N=C/C)C(C)O1	-1.23
C=C1N=C(/N=C\C)C(C)O1	-1.15
C=C/N=C1\N=C(C)OC1C	-1.66
C=C(/N=C/C)OC(C)C#N	-0.78
C=C(/N=C\C)OC(C)C#N	-0.64